Computed reactions, easiest found (gas phase, no zero-point energy; products apart, ions in contact; closed-shell steps only; from a machine-learned potential)

product, barrier, reaction energy (kcal/mol)

Start: C=CSCC(N)=O
C=CSCC(=N)O	48.8 ± 0.5	13.7 ± 0.5  ([1,3] hydrogen shift)
C=C(N)OCC=S	50.7 ± 0.5	33.5 ± 0.5  ([3,3] sigmatropic shift)
CC1OC(=N)CS1	62.9 ± 0.5	4.3 ± 0.5
C=C(N)O.C=C=S	63.9 ± 0.5	46.2 ± 0.5
CC1NC(=O)CS1	65.6 ± 0.5	-12.6 ± 0.5
N=C1CSCCO1	67.4 ± 0.5	8.8 ± 0.5
O=C1CSCCN1	82.4 ± 0.5	-10.1 ± 0.5
C=CSC.N=C=O	88.0 ± 0.5	16.6 ± 0.5  (loss of isocyanic acid)

Start: C=C(CNC)C(C)C
C=C(C)C(C)C.C=N	50.0 ± 0.6	14.2 ± 0.6
CC(C)C1CN(C)C1	79.1 ± 2.1	5.3 ± 0.6
C=CC(C)C.C=NC	108.3 ± 0.6	20.1 ± 0.6

Start: O=S(=O)([O-])OCCF
O=S1(=O)OCCO1.[F-]	36.0 ± 0.6	32.6 ± 0.6  (loss of fluoride)
C=CF.O=S(=O)([O-])O	50.8 ± 0.6	8.3 ± 0.6
C=COS(=O)(=O)[O-].F	59.9 ± 0.6	1.0 ± 0.6  (loss of hydrogen fluoride)
O=CCF.O=S([O-])O	73.4 ± 0.7	19.1 ± 0.6

Start: N#CCCS
C=C=N.C=S	57.5 ± 0.3	52.9 ± 0.4
[C]1CCSN1	62.1 ± 0.3	42.5 ± 0.3
N=C1CCS1	66.5 ± 0.3	9.0 ± 0.3
C=CC#N.S	73.4 ± 0.3	21.2 ± 0.3  (loss of hydrogen sulfide)
SCC1C=N1	88.1 ± 2.0	43.7 ± 0.3
N=C=CCS	92.7 ± 0.4	26.8 ± 0.3
CC(S)C#N	105.0 ± 2.0	2.1 ± 0.3